Lowest calculated barriers found (gas phase, electronic energies; reactants and products apart; closed-shell steps only)

**C=C(S)/C(C)=C(/CC)NC**
- CCC1(NC)CC(S)=C1C: activation energy 45.4 ± 0.7 kcal/mol, ΔE +4.3 ± 0.7 kcal/mol
- C=C(S)C(C)=C=NC.CC: activation energy 113.6 ± 0.7 kcal/mol, ΔE +22.9 ± 0.7 kcal/mol

---

**C=C(Br)N=C=N.CC1=CC=CC1**
- CC1=CC=C[C@@H]1[C@@](C)(Br)N=C=N: activation energy 33.8 ± 0.8 kcal/mol, ΔE -27.0 ± 0.8 kcal/mol
- C=C(Br)N(C#N)[C@@H]1C=C[C@@H](C)C1: activation energy 37.4 ± 2.2 kcal/mol, ΔE -16.1 ± 0.8 kcal/mol

---

**CO[C@@]1([C@H](O)Cl)CCSC1**
- COC1(C=O)CCSC1.Cl: activation energy 38.3 ± 0.7 kcal/mol, ΔE +13.5 ± 0.7 kcal/mol
- CO[C@]1(Cl)CSCC[C@@H]1O: activation energy 59.7 ± 0.7 kcal/mol, ΔE -3.1 ± 0.7 kcal/mol
- CO.OC(Cl)C1=CCSC1: activation energy 66.0 ± 0.7 kcal/mol, ΔE +18.4 ± 0.7 kcal/mol
- CO.OC(Cl)C1=CSCC1: activation energy 68.5 ± 0.7 kcal/mol, ΔE +16.9 ± 0.7 kcal/mol

---

**CC(N)/P(=C/[O-])=N\C#[S+]**
- CC1[NH+]=C(S)N=P1=C[O-]: activation energy 43.7 ± 0.6 kcal/mol, ΔE +0.1 ± 0.6 kcal/mol

---

**CCOC(C)(N)C#N**
- CC(=N)C#N.CCO: activation energy 57.6 ± 0.6 kcal/mol, ΔE +15.6 ± 0.6 kcal/mol
- C=C(C#N)OCC.N: activation energy 75.3 ± 0.6 kcal/mol, ΔE +17.9 ± 0.6 kcal/mol
- CC1(N)OCCC1=N: activation energy 93.4 ± 0.6 kcal/mol, ΔE -4.3 ± 0.6 kcal/mol

---

**C=C(CC)C1(C)CSCC1=C**
- C=C(C)C(C)(C=S)C(=C)CC: activation energy 72.6 ± 2.1 kcal/mol, ΔE +16.3 ± 0.8 kcal/mol
- C=C.C=CC1(C)CSCC1=C: activation energy 82.6 ± 2.1 kcal/mol, ΔE +26.5 ± 0.8 kcal/mol
- CCC1=CC[C@@H]2CSC[C@@]12C: activation energy 106.8 ± 0.8 kcal/mol, ΔE -14.0 ± 0.8 kcal/mol